Calculated relative energies of isomers, kcal/mol (gas phase, electronic energies; best shapes found; ±0.8 kcal/mol)

C/N=C(\Cl)[C@H]1CC(=O)O[C@@H]1C < C=COC(=O)CC/C(Cl)=N/C < C=COC(=O)C/C=C(/Cl)NC < C=CO[C@H]1CC[C@](Cl)(N=C)O1 < C=CO/C(O)=C\C/C(Cl)=N/C
0, 20, 32, 39, 47

C=C1CN(C)CCC1=O < C=C1CN(C)CC=C1O < CC1=C([O-])CC=[N+](C)C1 < C=C1C=[N+](C)CCC1[O-]
0, 7, 32, 46

CN(SC=O)C(N)(N)C(N)=O < CN(SC(N)=O)C(N)(N)C=O < CNSC(N)OC(=O)C(=N)N < CN(SC=N)C(N)(N)C(=O)O < CN1SC(N)OC(=O)C1(N)N < CN(S)C(N)(N)C(=O)OC=N
0, 6, 8, 13, 14, 20

Nc1ccc(-c2c[nH]c(=O)nc2N)cc1 < N=c1[nH]c(=O)[nH]cc1-c1ccc(N)cc1 < N=C1C=CC(c2c[nH]c(=O)nc2N)=CC1
0, 1, 28